Reactions found by calculation (electronic energies, gas phase; products apart; from a machine-learned potential)

CC(Br)[C:1](C)([CH3:2])[Cl:3]>>CC(Br)[C:1](C)=[CH2:2].[ClH:3]
broken C1–Cl3, C2–H4; formed Cl3–H4
activation energy 209 ± 2 kJ/mol   ΔE 84 ± 2 kJ/mol

C[CH:1](Br)[C:2](C)(C)[Cl:3]>>C[C:1](Br)=[C:2](C)C.[ClH:3]
broken C1–H4, C2–Cl3; formed Cl3–H4
activation energy 231 ± 2 kJ/mol   ΔE 85 ± 2 kJ/mol

CC(C)(Cl)[CH:2]([CH3:1])[Br:3]>>CC(C)(Cl)[CH:2]=[CH2:1].[BrH:3]
broken C1–H4, C2–Br3; formed Br3–H4
activation energy 237 ± 2 kJ/mol   ΔE 98 ± 2 kJ/mol

C[CH:1]([Br:2])[C:3](C)(Cl)[CH3:4]>>C[CH:1]([C:3](C)(Cl)[Br:2])[CH3:4]
broken C1–Br2, C3–C4; formed C1–C4, Br2–C3
activation energy 291 ± 2 kJ/mol   ΔE 19 ± 2 kJ/mol

CC([Br:1])[C:2](C)(C)[Cl:3]>>CC([Br+:1][Cl:3])[C-:2](C)C
broken C2–Cl3; formed Br1–Cl3
activation energy 329 ± 9 kJ/mol   ΔE 306 ± 9 kJ/mol